Easiest reactions found, calculated (gas phase, electronic energies; reactants and products apart; closed-shell steps only)

reaction, reaction energy, barrier (kcal/mol)
C=C(/C=C(/C)O)C(C)=C=S>>CC1=C(/C=C(/C)O)CC1=S,-12 ± 1,24 ± 1
C=C(/C=C(/C)O)C(C)=C=S>>C=C1[C@H](C)C(=S)[C@H]1C(C)=O,-7 ± 1,28 ± 1
C=C(/C=C(/C)O)C(C)=C=S>>C/C(O)=C/C(C)=C1/CC1=S,+13 ± 1,64 ± 1
C=CC(C)C=O.NOCNO>>C=C[C@H](C)[C@H](O)ONCON,-15 ± 1,44 ± 1
C=CC(C)C=O.NOCNO>>CC(C=O)CCN(O)CON,-20 ± 1,57 ± 1
C=CC(C)C=O.NOCNO>>CC(C=O)CCONCON,-15 ± 1,57 ± 1
CC(C)CC(F)(F)CP>>CC(C)C/C(F)=C/P.F,+20 ± 1,63 ± 1
CC(C)CC(F)(F)CP>>CC(C)/C=C(/F)CP.F,+22 ± 1,66 ± 1
CC(C)CC(F)(F)CP>>CC(C)C.FC(F)=CP,+32 ± 1,115 ± 1
C=C(C)C(=O)C12PN1S2>>C=C(C)C(=O)C(=S)N=P,-25 ± 1,34 ± 2
C=C(C)C(=O)C12PN1S2>>C=C(C)/C([O-])=C1\S[N+]1=P,+21 ± 1,39 ± 2
C=C(C)C(=O)C12PN1S2>>C=C(C)/C([O-])=C1/[PH]2=N[S+]12,-9 ± 1,39 ± 2
C=C(C)C(=O)C12PN1S2>>C=C(C)C(=O)C12NP1S2,-28 ± 1,40 ± 1
C=C(C)C(=O)C12PN1S2>>C=C(C)C(=O)C1=PN1S,+8 ± 1,46 ± 1
CC(C)=C(O)CON>>C=C(O)C(C)C.N=O,+23 ± 1,47 ± 1
CC(C)=C(O)CON>>CC(C)C1(O)CON1,+2 ± 1,75 ± 1
C/C=N/C(N)(CF)OC=N>>C/C=N/C(=N)CF.NC=O,-2 ± 1,26 ± 1
C/C=N/C(N)(CF)OC=N>>CC/N=C(/N)CF.N=C=O,-11 ± 1,37 ± 1
N=C=C=CN.Nn1ccoc1=S>>N#C/C(=C/N)C1CN(N)C(=S)O1,-59 ± 1,18 ± 1
N=C=C=CN.Nn1ccoc1=S>>N=C=C(C=N)C1CN(N)C(=S)O1,-33 ± 1,26 ± 1
N=C=C=CN.Nn1ccoc1=S>>N=C=C(C=N)C1COC(=S)N1N,-31 ± 1,27 ± 1
OC1COP1.OCC(O)Br>>OCCOPOC(Br)CO,-36 ± 1,41 ± 1
CCNOC12C=C1C=NS2>>CC[N-]OC12CC1=CN=[S+]2,+26 ± 2,37 ± 1
CCNOC12C=C1C=NS2>>CNCOC12C=C1C=NS2,-27 ± 1,82 ± 1
COCC1C=C[NH+]=C1CC#N>>CO[C@]1(CC#N)[NH+]=C[C@@H]2C[C@@H]21,+7 ± 1,55 ± 1
C/C=N\C(C#CF)=N\COC>>C=C/N=C(/C#CF)NCOC,-1 ± 1,31 ± 1
CC1=C(CO)O[C@H](O)[C@H]1C>>C[C@@H](C(=O)CO)[C@H](C)C=O,-3 ± 1,42 ± 1
CC1=C(CO)O[C@H](O)[C@H]1C>>C/C(=C(/O)CO)C(C)C=O,+9 ± 1,47 ± 1
CC1=C(CO)O[C@H](O)[C@H]1C>>Cc1coc(CO)c1C.O,+2 ± 1,64 ± 1
CC1=C(CO)O[C@H](O)[C@H]1C>>C=C1O[C@H](O)[C@@H](C)C1=C.O,+12 ± 1,71 ± 1
CC1=C(CO)O[C@H](O)[C@H]1C>>CC/C(C)=C(/CO)OC=O,0 ± 1,73 ± 1
CC1=C(CO)O[C@H](O)[C@H]1C>>C/C(=C\CO)C(C)C(=O)O,-10 ± 1,92 ± 1